Calculated reactions, lowest barriers found (gas phase, no zero-point energy; products apart; closed-shell steps only; machine-learned potential, ±2 kJ/mol)

{"reactant": "CC(O)(C[SiH3])CCS", "reactions_kj_mol": [{"product": "C=CC(C)(O)C[SiH3].S", "barrier": 309, "reaction_energy": 87, "type": "loss of hydrogen sulfide"}, {"product": "C=S.CC(C)(O)C[SiH3]", "barrier": 333, "reaction_energy": 106}, {"product": "CC(=O)CCS.C[SiH3]", "barrier": 346, "reaction_energy": 23}, {"product": "C.O=C(C[SiH3])CCS", "barrier": 360, "reaction_energy": 16, "type": "loss of methane"}, {"product": "CC(=O)C[SiH3].CCS", "barrier": 363, "reaction_energy": 30}]}